Calculated reactions (electronic energies, gas phase; relative to separate molecules; closed-shell steps only)

reaction, barrier (kcal/mol)
COCC1ON=C(C)S1 -> CO/C=C/S/C(C)=N\O | 55.9 ± 0.7
COCC1ON=C(C)S1 -> CC1=NS1.COCC=O | 57.7 ± 2.1
COCC1ON=C(C)S1 -> C/C=N/OC(=S)COC | 72.6 ± 0.6
CC(C)O/C(C=[NH2+])=P(\O)=C/[O-] -> C=O.CC(C)O/C(C=N)=P\O | 47.0 ± 0.9
CC(C)(Br)CO -> Br.C=C(C)CO | 44.5 ± 0.4
CC(C)(Br)CO -> Br.CC(C)=CO | 49.1 ± 0.4
CC(C)(Br)CO -> Br.CC(C)C=O | 51.1 ± 0.4
CC(C)(Br)CO -> CC(C)(O)CBr | 54.0 ± 0.5
CC(C)(Br)CO -> Br.CC1(C)CO1 | 54.5 ± 0.4
CC(C)(Br)CO -> CC(CO)CBr | 62.4 ± 0.4
CC(C)(Br)CO -> CC(C)(Br)C=O.[H][H] | 95.6 ± 0.4
CC(C)(Br)CO -> C=O.CC(C)Br | 97.0 ± 0.4
C[C@@]12OCC[C@H]1CSS2 -> CC1=C(CSS)CCO1 | 39.1 ± 0.7
C[C@@]12OCC[C@H]1CSS2 -> C=C1OCCC1CSS | 42.1 ± 2.1
C[C@@]12OCC[C@H]1CSS2 -> CC1=C(CCO)CSS1 | 68.0 ± 0.7
C[C@@]12OCC[C@H]1CSS2 -> C=C1SSCC1CCO | 71.1 ± 0.7
C=CC1=C(F)[C@@H](C)[C@@H](C)O1 -> C=CC(=O)[C@]1(F)[C@H](C)[C@@H]1C | 55.5 ± 2.1
C=CC1=C(F)[C@@H](C)[C@@H](C)O1 -> C=CC(=O)/C(F)=C(/C)CC | 66.1 ± 0.7
C=CC1=C(F)[C@@H](C)[C@@H](C)O1 -> C=CC(=O)[C@H](F)[C@@H](C)C=C | 71.5 ± 0.7
C=CC1=C(F)[C@@H](C)[C@@H](C)O1 -> C=COC(C=C)/C(F)=C/C | 82.7 ± 2.1
C=CC1=C(F)[C@@H](C)[C@@H](C)O1 -> C/C=C1/O[C@H](C)[C@@H]2C[C@]12F | 85.8 ± 0.7
CP(C)[C@@H]1C[C@@H]1/C=C/S -> CP(C)[C@@H]1C[C@@H]1CC=S | 58.7 ± 0.7
CP(C)[C@@H]1C[C@@H]1/C=C/S -> CC(=C/P(C)C)/C=C/S | 71.0 ± 2.1
C=C1CC1(S)ON(N)CC -> C=C1CC1(O)S.CCN=N | 35.6 ± 0.8
C=C1CC1(S)ON(N)CC -> C=C1CC1=S.CCN(N)O | 48.6 ± 0.7
C=C1CC1(S)ON(N)CC -> C=C1CC1=[SH+].CCN(N)[O-] | 53.5 ± 2.1
C=C1CC1(S)ON(N)CC -> CCN1N[C@@]2(C)C[C@@]2(S)O1 | 54.2 ± 0.8
C#C[C@@H]1C[C@H]1CC -> C=C=CC/C=C\C | 60.6 ± 0.3
C#C[C@@H]1C[C@H]1CC -> C#CC/C=C/CC | 65.8 ± 2.0
C#C[C@@H]1C[C@H]1CC -> C=C1[C@@H]2C(CC)[C@@H]12 | 89.8 ± 2.0
N[C@@H]1C[C@H]2CC[C@@H]1C2 -> [NH3+][C@@H]1C[C@H]2CC[C-]1C2 | 79.8 ± 0.6
N[C@@H]1C[C@H]2CC[C@@H]1C2 -> N=CCC1CCCC1 | 95.9 ± 0.6
N[C@@H]1C[C@H]2CC[C@@H]1C2 -> C[C@H]1CC[C@@H](C=N)C1 | 96.2 ± 0.6
C#CC1=C(P(C)C)S1 -> C#CC(=C=S)P(C)C | 22.3 ± 2.1
C#CC1=C(P(C)C)S1 -> C#CC1CP(C)C1=S | 39.0 ± 2.1
C#CC(C)N1OS1.CC(=O)SCCl -> CC(=C=CC(C)(O)SCCl)N1OS1 | 40.6 ± 0.9
C#CC(C)N1OS1.CC(=O)SCCl -> C=C(OC(=C)C(C)N1OS1)SCCl | 43.8 ± 0.9
C#CC(C)N1OS1.CC(=O)SCCl -> C=C(O/C=C/C(C)N1OS1)SCCl | 45.5 ± 0.9
C#CC(C)N1OS1.CC(=O)SCCl -> CC(=C=COC(C)SCCl)N1OS1 | 54.6 ± 0.9
C#CC(C)N1OS1.CC(=O)SCCl -> C=C([C@@H](C)N1OS1)[C@@H](Cl)SC(C)=O | 72.3 ± 2.2
C/C=C(/F)C(F)OC -> C=O.CC/C(F)=C/F | 58.0 ± 0.6
C/C=C(/F)C(F)OC -> C=O.CC/C(F)=C\F | 58.7 ± 0.6
C/C=C(/F)C(F)OC -> C=C/C(F)=C/F.CO | 76.0 ± 0.6
C/C=C(/F)C(F)OC -> CC#CC(F)OC.F | 77.9 ± 0.6